Calculated start, saddle point and product (gas phase, no zero-point energy; ±0.6 kcal/mol)

CC=C=CSC(=O)Cl → C/C=C(/C=S)C(=O)Cl ([1,3] shift of a group)

Start (Å)
C -0.59 1.92 -0.49
C -1.29 0.60 -0.54
C -1.00 -0.41 0.23
C -0.64 -1.40 1.00
S 0.64 -2.53 0.53
C 1.97 -1.42 0.22
O 1.99 -0.24 0.28
Cl 3.39 -2.37 -0.24
H -1.28 2.71 -0.20
H 0.24 1.89 0.21
H -0.20 2.17 -1.48
H -2.10 0.47 -1.26
H -1.07 -1.58 1.98

Saddle point (Å), 44.1 kcal/mol above the start
C -0.05 1.66 -0.83
C -0.84 0.42 -0.60
C -0.57 -0.45 0.38
C -0.96 -1.53 1.10
S 0.42 -2.45 1.49
C 1.28 -0.84 0.74
O 1.86 -0.05 1.42
Cl 1.99 -1.29 -0.89
H -0.72 2.51 -0.92
H 0.66 1.83 -0.02
H 0.50 1.57 -1.77
H -1.57 0.15 -1.36
H -1.94 -1.74 1.50

Product (Å), -13.2 kcal/mol from the start
C -0.30 1.64 -0.88
C -0.78 0.34 -0.33
C -0.04 -0.56 0.34
C -0.63 -1.79 0.84
S 0.16 -2.90 1.73
C 1.40 -0.31 0.61
O 1.85 0.38 1.47
Cl 2.46 -1.11 -0.57
H -0.87 2.46 -0.45
H 0.76 1.81 -0.67
H -0.45 1.66 -1.96
H -1.83 0.10 -0.48
H -1.68 -1.92 0.59

Bond lengths, start to saddle to product (Å; atoms in order): S5–C6 1.76, 1.97, 3.09; C3–C6 3.13, 1.93, 1.49


CS/C(=C(/C)N)C(C)SC → C/C=C(\SC)C(C)N.C=S

Start (Å)
C -1.94 -0.75 -2.20
S -2.00 0.08 -0.59
C -0.29 0.03 -0.14
C 0.56 0.90 -0.74
C 2.03 1.00 -0.48
N 0.14 1.76 -1.76
C 0.10 -0.95 0.93
C -0.32 -2.38 0.62
S -0.64 -0.50 2.54
C 0.18 1.08 2.80
H -2.94 -0.70 -2.62
H -1.24 -0.24 -2.86
H -1.65 -1.79 -2.08
H 2.36 0.39 0.35
H 2.59 0.69 -1.37
H 2.30 2.03 -0.27
H -0.86 1.93 -1.75
H 0.69 2.60 -1.83
H 1.18 -0.93 1.08
H 0.16 -2.71 -0.30
H -1.40 -2.44 0.49
H -0.02 -3.05 1.43
H -0.21 1.49 3.73
H -0.04 1.76 1.98
H 1.25 0.95 2.90

Saddle point (Å), 47.5 kcal/mol above the start
C -1.87 -0.51 -2.39
S -1.96 -0.07 -0.63
C -0.24 -0.23 -0.22
C 0.55 0.99 -0.19
C 2.06 0.87 -0.13
N 0.14 2.05 -1.05
C 0.22 -1.36 0.40
C -0.55 -2.63 0.56
S -0.01 -0.41 2.80
C 0.24 1.21 2.47
H -2.87 -0.40 -2.79
H -1.18 0.15 -2.91
H -1.55 -1.55 -2.49
H 2.38 0.29 0.74
H 2.44 0.40 -1.03
H 2.51 1.86 -0.05
H -0.87 2.15 -1.06
H 0.58 2.92 -0.82
H 1.28 -1.43 0.59
H -0.35 -3.29 -0.29
H -1.62 -2.45 0.60
H -0.23 -3.15 1.46
H -0.61 1.89 2.56
H 0.30 1.27 1.04
H 1.21 1.65 2.66

Product (Å), 33.2 kcal/mol from the start
C -2.09 -0.56 -2.20
S -1.98 0.04 -0.50
C -0.23 -0.15 -0.23
C 0.55 1.14 -0.21
C 2.03 0.98 0.04
N 0.35 1.84 -1.49
C 0.31 -1.36 -0.01
C -0.41 -2.66 0.08
S 0.03 -0.45 3.19
C 0.19 1.13 3.44
H -3.12 -0.40 -2.52
H -1.42 -0.00 -2.85
H -1.86 -1.62 -2.25
H 2.23 0.48 0.99
H 2.49 0.41 -0.77
H 2.51 1.96 0.06
H -0.64 2.03 -1.61
H 0.81 2.74 -1.45
H 1.39 -1.40 0.15
H -0.11 -3.32 -0.74
H -1.49 -2.52 0.05
H -0.15 -3.17 1.00
H -0.67 1.78 3.56
H 0.13 1.73 0.63
H 1.16 1.61 3.48

Changing bonds at start, saddle and product (Å; atoms numbered as listed): C7–S9 1.83, 2.58, 3.33; C10–H24 1.09, 1.44, 2.87; C4–H24 2.92, 1.28, 1.10